Easiest reactions found, calculated (gas phase, electronic energies; products apart; from a machine-learned potential)

reaction, barrier, reaction energy (kcal/mol)
CC/C=C(/CC(=O)O)C1CC1>>C=C(CCC)C1CC1.O=C=O  39.1 ± 0.5  -4.7 ± 0.4
CC/C=C(/CC(=O)O)C1CC1>>C=C/C=C(\CCC)CC(=O)O  61.4 ± 2.0  -9.7 ± 0.5
CC/C=C(/CC(=O)O)C1CC1>>C/C=C/C(=C\CC)CC(=O)O  61.6 ± 2.0  -11.3 ± 0.4
CC/C=C(/CC(=O)O)C1CC1>>CC/C=C(/C)C1CC1.O=C=O  76.7 ± 0.5  -5.0 ± 0.5
CC/C=C(/CC(=O)O)C1CC1>>CCC1C(=C2CC2)CC1(O)O  82.0 ± 0.5  38.1 ± 0.5
CC/C=C(/CC(=O)O)C1CC1>>CC[C@@H]1O[C@@H](O)CC1=C1CC1  97.3 ± 0.5  24.7 ± 0.5
O1[C@@H]2[SiH2][C@H]12>>O=CC=[SiH2]  29.1 ± 0.3  -34.9 ± 0.3
O1[C@@H]2[SiH2][C@H]12>>[OH+]1[C@@H]2[SiH-][C@H]12  47.2 ± 0.3  34.8 ± 0.4
CSC1=CCOOC1[SiH2]O>>CS/C(C=O)=C/CO[SiH2]O  24.3 ± 0.7  -79.0 ± 0.7
CSC1=CCOOC1[SiH2]O>>CS/C(=C/C=O)C(O)[SiH2]O  38.9 ± 2.1  -56.6 ± 0.7
CSC1=CCOOC1[SiH2]O>>CSC1=CCOC1(O)[SiH2]O  53.4 ± 0.7  -57.2 ± 0.7